Calculated reactions (gas phase, no zero-point energy; relative to the pair in contact; products in contact; closed-shell steps only; from a machine-learned potential, ±0.6 kcal/mol)

CC(Br)C[OH:1].C[C:2]#[O+:3]>>CC(Br)C[O:1][C:2](C)=[OH+:3]
broken O1–H4; formed O1–C2, H4–O3
Ea = 27.8 kcal/mol; energy change -18.4 kcal/mol

C[C:4]#[O+].C[CH:1]([Br:2])[CH2:3]O>>C[C:4](=O)[Br:2].C[CH2:1][CH:3]=[OH+]
broken C1–Br2, C3–H5; formed C1–H5, Br2–C4
Ea = 32.8 kcal/mol; energy change 1.2 kcal/mol

C[C:4]#[O+].C[CH:1](Br)[CH2:2][OH:3]>>C[C+:1](Br)[CH3:2].C[C:4](=O)[OH:3]
broken C1–H5, C2–O3; formed C2–H5, O3–C4
Ea = 35.0 kcal/mol; energy change -3.0 kcal/mol

C[C:3]#[O+:4].OC[CH:2](Br)[CH3:1]>>C[C:3]([CH3:1])=[O+:4][CH:2](Br)CO
broken C1–C2; formed C1–C3, C2–O4
Ea = 65.8 kcal/mol; energy change 1.3 kcal/mol

O=[N+](CCBr)[O-:1].[O+]#[C:3][CH3:2]>>O=[N+](CCBr)[O:1][CH3:2].[O+]#[C-:3]
broken C2–C3; formed O1–C2
Ea = 63.9 kcal/mol; energy change 10.2 kcal/mol